Reactions found by calculation (electronic energies, gas phase; machine-learned potential, ±0.02 eV)

reactant: C=[CH:1]/C(C)=C(/C)C=[NH:2]
product: C=[C:1]=C(C)/C(C)=C\[NH2:2]
bonds: broken C1-H3; formed N2-H3
barrier: 1.63 eV
reaction energy: 0.63 eV

reactant: C=C/C(=C(/C)C=[NH:2])[CH3:1]
product: C=CC(/C(C)=C\[NH2:2])=[CH2:1]
bonds: broken C1-H3; formed N2-H3
barrier: 2.71 eV
reaction energy: 0.12 eV